Retro-[2+2] cycloaddition, calculated (gas phase, no zero-point energy; closed-shell steps only)

(barrier; kJ/mol)
C[C@@H]1[C@@H](C)N[C@H]1O>>C/C=C/O.CC=N  325 ± 2
C/N=C1\CCC1CCO>>C=C.CN=C=CCCO  274 ± 3
C[C@H]1O[C@@H]2S[C@@](O)(F)N(O)[C@H]12>>CC=O.ON1C=CSC1(O)F  246 ± 3
CN(O)CC1(C)C=NO1>>C#N.CC(=O)CN(C)O  166 ± 9
O[C@H](F)[C@]1(F)CN=N1>>C=C(F)C(O)F.N#N  134 ± 9
CS[C@]1(C)O[C@@H](F)[C@@H]1C>>C/C=C(/C)SC.O=CF  169 ± 3